Easiest reactions found, calculated (gas phase, no zero-point energy; products apart; closed-shell steps only; machine-learned potential)

CCSC(C)(C)C

| product | barrier (kJ/mol) | reaction energy (kJ/mol) | kind |
|---|---|---|---|
| C=C(C)C.CCS | 287 ± 2 | 93 ± 2 |  |
| CC(C)C.CC=S | 300 ± 9 | 91 ± 2 |  |
| C=CS.CC(C)C | 367 ± 9 | 102 ± 2 |  |
| CCSCC(C)C | 390 ± 2 | 7 ± 2 |  |

---

O=C1OCC12C=C2Br

| product | barrier (kJ/mol) | reaction energy (kJ/mol) | kind |
|---|---|---|---|
| C=C1C=C1Br.O=C=O | 217 ± 2 | -41 ± 2 | retro-[2+2] cycloaddition |
| C=O.O=C=C1C=C1Br | 274 ± 2 | 231 ± 2 | retro-[2+2] cycloaddition |
| O=C1OCC2C(Br)=C12 | 307 ± 9 | 17 ± 2 | [1,3] shift of a group |
| O=C=C1COC=C1Br | 359 ± 3 | -93 ± 2 |  |

---

CNC1=C(OC)OCNC1

| product | barrier (kJ/mol) | reaction energy (kJ/mol) | kind |
|---|---|---|---|
| C=C(NC)C(=O)OC.C=N | 125 ± 3 | -11 ± 3 | retro-[4+2] cycloaddition |
| C=NCC(NC)C(=O)OC | 161 ± 3 | -63 ± 3 |  |

---

C=C/N=C1\SOCC1NN=C

| product | barrier (kJ/mol) | reaction energy (kJ/mol) | kind |
|---|---|---|---|
| C=NN[C@@H]1COS[C@@]12CC=N2 | 201 ± 3 | 59 ± 3 | ring closure (ring of 4) |
| C=CNC(=S)C(C=O)NN=C | 279 ± 9 | -95 ± 3 |  |
| C=C/N=C1\SOCC1/N=N/C | 287 ± 3 | 4 ± 3 | [1,3] hydrogen shift |
| C=CN1CNNC2=C1SOC2 | 299 ± 3 | 9 ± 3 |  |

---

C=C(P)C(=C/N)/C(O)=N/C

| product | barrier (kJ/mol) | reaction energy (kJ/mol) | kind |
|---|---|---|---|
| C=C(P)/C(C=N)=C(\O)NC | 45 ± 3 | 0 ± 3 | [1,5] hydrogen shift |
| C/N=C(O)/C(=C\N)C(C)=P | 239 ± 3 | -16 ± 3 | [1,3] hydrogen shift |

---

CC(N)C1=NN1

| product | barrier (kJ/mol) | reaction energy (kJ/mol) | kind |
|---|---|---|---|
| CC(N)N=C=N | 126 ± 9 | -209 ± 2 |  |
| CC=N.N=C=N | 164 ± 9 | -141 ± 2 |  |
| CC=N.[C]1NN1 | 268 ± 2 | 231 ± 2 |  |
| CNC1=NC1N | 272 ± 9 | -97 ± 2 |  |

---

B[C@@H]1CC[C@]1(C)C#N

| product | barrier (kJ/mol) | reaction energy (kJ/mol) | kind |
|---|---|---|---|
| CC1(C#N)BCCC1 | 136 ± 2 | -119 ± 2 |  |
| C[C@@]12C=NB[C@@H]1CC2 | 257 ± 2 | -74 ± 2 |  |

---

C=C(N)/C(C)=C\NC

| product | barrier (kJ/mol) | reaction energy (kJ/mol) | kind |
|---|---|---|---|
| C/N=C/C(C)=C(\C)N | 98 ± 2 | -30 ± 2 | [1,5] hydrogen shift |
| C=C=C(C)/C=N/C.N | 211 ± 2 | 118 ± 2 | loss of ammonia |
| CN/C=C(/C)C(C)=N | 246 ± 2 | -36 ± 2 | [1,3] hydrogen shift |
| CNC1C/C1=C(\C)N | 287 ± 2 | 99 ± 2 |  |
| C/N=C/[C@@]1(C)C[C@@H]1N | 311 ± 9 | 39 ± 2 |  |